Calculated reaction path (gas phase, electronic energies; machine-learned potential, ±2 kJ/mol)

CC1CN=C(N)NO1 → C=NC(=N)N.CC=O (retro-[4+2] cycloaddition)

17
reactant, positions in Å
C 1.529 -1.810 0.709
C 0.688 -0.572 0.523
C -0.794 -0.854 0.446
N -1.564 0.301 0.014
C -0.913 1.242 -0.537
N -1.484 2.479 -0.801
N 0.429 1.224 -0.954
O 1.087 0.003 -0.731
H 1.258 -2.308 1.639
H 1.362 -2.500 -0.116
H 2.586 -1.557 0.744
H 0.888 0.161 1.314
H -0.964 -1.681 -0.249
H -1.166 -1.168 1.423
H -2.470 2.474 -0.591
H -1.287 2.823 -1.727
H 0.963 1.968 -0.515

17
transition state, 144 kJ/mol above the reactant
C 1.583 -1.701 1.003
C 0.915 -0.343 0.893
C -0.775 -0.759 0.422
N -1.452 0.393 0.209
C -0.987 1.115 -0.814
N -1.502 2.391 -0.969
N 0.031 0.648 -1.515
O 1.381 0.462 -0.011
H 1.025 -2.367 1.661
H 1.664 -2.151 0.015
H 2.587 -1.576 1.406
H 0.685 0.138 1.851
H -0.472 -1.325 -0.459
H -1.145 -1.341 1.257
H -2.343 2.535 -0.434
H -1.570 2.718 -1.916
H 0.526 1.387 -2.007

17
product, -55 kJ/mol relative to the reactant
C 2.812 -0.219 0.190
C 1.956 0.964 0.495
C -2.813 -1.620 0.183
N -2.338 -0.522 0.611
C -1.329 0.066 -0.204
N -1.445 1.430 -0.226
N -0.464 -0.660 -0.805
O 1.602 1.780 -0.327
H 2.215 -1.118 0.353
H 3.157 -0.188 -0.840
H 3.657 -0.257 0.877
H 1.627 1.064 1.544
H -2.480 -2.069 -0.751
H -3.565 -2.125 0.778
H -2.001 1.820 0.515
H -0.619 1.950 -0.474
H 0.178 -0.073 -1.331

Bond lengths, start to saddle to product (Å; atoms in order): C2–C3 1.51, 1.80, 5.43; N7–O8 1.40, 2.03, 3.23


C=C=C(S)OCC=C → C=CCC(=C)C(=O)S ([3,3] sigmatropic shift)

16
reactant, positions in Å
C 1.032 2.365 1.245
C 0.101 1.715 0.598
C -0.829 1.084 -0.072
S -1.331 1.518 -1.724
O -1.556 0.056 0.467
C -1.214 -1.238 -0.062
C 0.159 -1.651 0.352
C 1.116 -1.974 -0.513
H 2.075 2.093 1.146
H 0.787 3.188 1.905
H -0.152 2.021 -2.102
H -1.301 -1.229 -1.150
H -1.971 -1.900 0.352
H 0.352 -1.667 1.419
H 0.938 -1.944 -1.581
H 2.097 -2.279 -0.181

16
transition state, 79 kJ/mol above the reactant
C 1.414 1.749 0.837
C 0.444 1.058 0.273
C -0.851 0.963 -0.148
S -1.278 1.387 -1.826
O -1.703 0.189 0.448
C -1.377 -1.465 0.061
C -0.046 -1.645 0.511
C 0.955 -1.000 -0.178
H 2.422 1.363 0.904
H 1.221 2.726 1.262
H -0.108 1.952 -2.144
H -1.538 -1.428 -1.010
H -2.180 -1.929 0.614
H 0.119 -1.946 1.537
H 0.846 -0.829 -1.242
H 1.967 -0.988 0.203

16
product, -181 kJ/mol relative to the reactant
C 1.141 1.615 1.258
C 0.397 0.912 0.402
C -0.981 1.432 0.127
S -1.591 1.408 -1.552
O -1.692 1.902 0.979
C -0.784 -2.251 -0.545
C 0.007 -1.534 0.250
C 0.854 -0.384 -0.218
H 2.145 1.301 1.509
H 0.757 2.515 1.715
H -0.474 0.974 -2.141
H -0.852 -2.044 -1.605
H -1.387 -3.058 -0.156
H 0.041 -1.748 1.312
H 0.829 -0.341 -1.308
H 1.893 -0.541 0.073

Changing bonds at start, saddle and product (Å; atoms numbered as listed): O5–C6 1.44, 1.73, 4.52; C2–C8 3.98, 2.17, 1.51